Loss of acetic acid, calculated (gas phase, electronic energies; products apart; closed-shell steps only; from a machine-learned potential)

(barrier, reaction energy; kcal/mol)
C/N=N\C(C)OC(C)=O>>CC(=O)O.C[C]/N=N/C  39 ± 1  28 ± 1
CC(=O)ON1C=CCC1>>C1=CCCN=1.CC(=O)O  56 ± 2  42 ± 2
COP(=O)(CC(O)COC(C)=O)OC>>C=C(O)CP(=O)(OC)OC.CC(=O)O  64 ± 1  8 ± 1
[N-]=[N+]=NC(=O)CC(O)CC(=O)O>>CC(=O)O.[N-]=[N+]=NC(=O)CC=O  92 ± 1  17 ± 1